Calculated relative energies of isomers, kcal/mol (gas phase, no zero-point energy; best shapes found)

CC/C(O)=C/C(=O)N=O  0.0
CCC(=O)/C=C(/O)N=O  7.0 ± 2.1
CCC1=CC(O)(N=O)O1  28.8 ± 2.1

CC1COCCN1  0.0
C/C=C/OC(C)N  4.7 ± 0.5
C/C=C/OCCN  14.4 ± 0.5

C[Si](C)(C)CO/C=C/S(C)(=O)=O  0.0
C[Si](C)(C)OS(C)(=O)=CC1CO1  18.7 ± 0.9
C=S(=O)(O)/C=C/OC[Si](C)(C)C  47.9 ± 0.8
C[Si](C)(C)COC=C=S(C)(=O)O  50.4 ± 0.9

C[C@]12CO[C@H](C1)OCO2  0.0
C[C@]12COC[C@H]1OCO2  5.7 ± 0.4
CC1(OCO)C=COC1  13.5 ± 0.4

ClC1=CC(Br)NC1  0.0
ClC1C=C(Br)CN1  1.9 ± 0.5
ClC1=C(Br)CNC1  7.8 ± 0.5
C=NC/C(Cl)=C/Br  21.6 ± 0.5
C=NC/C(Br)=C/Cl  21.8 ± 0.5

C=CC(=S)C(=C)NCC  0.0
C=C=C(S)/C(C)=N\CC  17.0 ± 0.6
C=C=C(S)C(=C)NCC  18.1 ± 0.6
C=C=C1SC1(C)NCC  23.4 ± 0.6
C=C1CC([NH2+]CC)=C1[S-]  32.5 ± 0.6

C=C/C(C)=C(/F)CC  0.0
CCC1(F)CC=C1C  6.6 ± 0.6
C=C=CCC(F)CC  16.3 ± 0.6

CCC1=C(C(=O)Cl)SC(=O)C1  0.0
CCC1=CC(=O)S/C1=C(\O)Cl  10.3 ± 0.8
C/C=C1\CC(=O)S\C1=C(\O)Cl  17.4 ± 0.8
C/C=C1/CC(=O)S/C1=C(/O)Cl  18.4 ± 0.8
CC/C(=C/C=O)C(=S)C(=O)Cl  32.4 ± 0.8

C/C(F)=C/CCC(=O)F  0.0
C=CC(C)(F)CC(=O)F  3.8 ± 0.6
C=CC(C)(F)C(=O)CF  24.7 ± 0.6
C=C[C@](C)(F)[C@H](F)C=O  25.5 ± 0.6
C[C@]1(F)[C@H]2COC[C@]21F  36.7 ± 0.6
C=C[C@](C)(F)[C@]1(F)CO1  39.4 ± 0.6

[C-]#[N+]C/C(C)=N/C#CC  0.0
C=C(N=C=CC)C1C=N1  15.9 ± 0.6
CC#C/N=C(\C)C1C=N1  18.2 ± 0.6